Calculated reactions (gas phase, no zero-point energy; relative to separate molecules; closed-shell steps only)

reactant: C#CC(=C)C#C.C#CNCNS
product: C#CC1(C#C)CC=C1NCNS
barrier: 29.9 ± 2.2 kcal/mol

* * *

reactant: CCS[C@]1(C)[C@H]2CN21
product: C=C/N=C(/C)SCC
barrier: 35.2 ± 0.6 kcal/mol

reactant: CCS[C@]1(C)[C@H]2CN21
product: CCSC1(C)[C-]2C[NH+]21
barrier: 54.7 ± 0.6 kcal/mol

reactant: CCS[C@]1(C)[C@H]2CN21
product: CCSC1CN=C1C
barrier: 59.1 ± 2.1 kcal/mol

* * *

reactant: COCC(C)(Cl)Cl
product: CO/C=C(/C)Cl.Cl
barrier: 56.1 ± 0.5 kcal/mol

reactant: COCC(C)(Cl)Cl
product: C=C(Cl)COC.Cl
barrier: 57.5 ± 0.5 kcal/mol

reactant: COCC(C)(Cl)Cl
product: COC(C)(Cl)CCl
barrier: 61.0 ± 0.5 kcal/mol

* * *

reactant: C=C(C)OC(C)CN
product: C=CCN.CC(C)=O
barrier: 44.3 ± 0.6 kcal/mol

reactant: C=C(C)OC(C)CN
product: C/C=C/N.CC(C)=O
barrier: 46.0 ± 0.6 kcal/mol

reactant: C=C(C)OC(C)CN
product: CC1CNC(C)(C)O1
barrier: 55.0 ± 0.6 kcal/mol

reactant: C=C(C)OC(C)CN
product: C=C(C)O.C=CCN
barrier: 67.9 ± 0.6 kcal/mol

reactant: C=C(C)OC(C)CN
product: C/C=C/N.C=C(C)O
barrier: 68.5 ± 0.6 kcal/mol

reactant: C=C(C)OC(C)CN
product: CC(=O)CC(C)CN
barrier: 73.3 ± 2.1 kcal/mol

reactant: C=C(C)OC(C)CN
product: C=C=C.CC(O)CN
barrier: 81.6 ± 0.6 kcal/mol

reactant: C=C(C)OC(C)CN
product: C=C(C)OCC.C=N
barrier: 106.6 ± 0.6 kcal/mol

* * *

reactant: C=C(N)CP.C=C1SC1=O
product: NC1(CP)CCC(=C=O)S1
barrier: 10.6 ± 0.7 kcal/mol

reactant: C=C(N)CP.C=C1SC1=O
product: CC1(CC(=N)CP)SC1=O
barrier: 24.0 ± 0.7 kcal/mol

reactant: C=C(N)CP.C=C1SC1=O
product: C=C1CC(N)(CP)SC1=O
barrier: 28.8 ± 0.7 kcal/mol

* * *

reactant: C=CC(=C)C(C)F
product: CC(F)C1=CCC1
barrier: 46.1 ± 0.6 kcal/mol

reactant: C=CC(=C)C(C)F
product: C=CC(=C)C=C.F
barrier: 60.6 ± 0.5 kcal/mol

reactant: C=CC(=C)C(C)F
product: C=C/C(=C/C)CF
barrier: 67.4 ± 0.5 kcal/mol

reactant: C=CC(=C)C(C)F
product: C=C/C(C)=C(/C)F
barrier: 77.9 ± 0.5 kcal/mol

* * *

reactant: CNO/N=C/C=S
product: C=N.O=NCC=S
barrier: 44.2 ± 0.6 kcal/mol

* * *

reactant: CC(C)NC(C)Br
product: C/C=[NH+]/C(C)C.[Br-]
barrier: 17.1 ± 0.6 kcal/mol

reactant: CC(C)NC(C)Br
product: C=CC.CC(N)Br
barrier: 80.3 ± 0.5 kcal/mol

* * *

reactant: C=C1NC/C1=C(/C)O
product: C=C(O)C1=C(C)NC1
barrier: 40.4 ± 0.6 kcal/mol

reactant: C=C1NC/C1=C(/C)O
product: C=C1[NH2+]C/C1=C(/C)[O-]
barrier: 58.1 ± 0.6 kcal/mol

reactant: C=C1NC/C1=C(/C)O
product: CC1(O)CC2=C1CN2
barrier: 71.0 ± 0.6 kcal/mol

reactant: C=C1NC/C1=C(/C)O
product: C=C1NCC1C(C)=O
barrier: 73.8 ± 0.6 kcal/mol

reactant: C=C1NC/C1=C(/C)O
product: CC1=NC/C1=C(/C)O
barrier: 76.8 ± 0.6 kcal/mol

reactant: C=C1NC/C1=C(/C)O
product: C=C(O)[C-]1C[NH2+]C1=C
barrier: 77.8 ± 0.6 kcal/mol

* * *

reactant: C=C=C(N)NO.CCC(=S)OO
product: C=C(SC(CC)OO)/C(N)=N\O
barrier: 21.9 ± 0.8 kcal/mol

* * *

reactant: CC([O-])(F)OO
product: C=C([O-])OO.F
barrier: 11.2 ± 0.5 kcal/mol

reactant: CC([O-])(F)OO
product: CC(=O)O[O-].F
barrier: 15.8 ± 0.4 kcal/mol

reactant: CC([O-])(F)OO
product: O=C([O-])F.[CH3+].[OH-]
barrier: 39.0 ± 0.4 kcal/mol

reactant: CC([O-])(F)OO
product: CC([O-])(O)OF
barrier: 43.5 ± 0.4 kcal/mol

* * *

reactant: C=CC(C)SC#CC(=C)CC
product: C=C(CC)C(=C=S)C/C=C/C
barrier: 22.7 ± 0.8 kcal/mol

reactant: C=CC(C)SC#CC(=C)CC
product: C=CC1(C)SC1=C=C(C)CC
barrier: 60.3 ± 0.8 kcal/mol

reactant: C=CC(C)SC#CC(=C)CC
product: C#CC(=C)CC.C=CC(C)=S
barrier: 68.3 ± 2.2 kcal/mol